Easiest reactions found, calculated (gas phase, electronic energies; products apart)

reactant: C=C1N([C@@H](C)C=S)C[C@]1(C)F
product: C/C=C/SCC1=NCC1(C)F
barrier: 24.4 ± 0.8 kcal/mol
reaction energy: -5.6 ± 0.8 kcal/mol

reactant: C=C1N([C@@H](C)C=S)C[C@]1(C)F
product: C=CC=S.CC1=NCC1(C)F
barrier: 50.1 ± 0.8 kcal/mol
reaction energy: 13.5 ± 0.8 kcal/mol

reactant: C=C1N([C@@H](C)C=S)C[C@]1(C)F
product: C[C@H]1C(=S)[C@@]2(C)N1C[C@]2(C)F
barrier: 61.7 ± 2.2 kcal/mol
reaction energy: -1.4 ± 0.8 kcal/mol

reactant: C=C1N([C@@H](C)C=S)C[C@]1(C)F
product: C[C@H]1C(=S)[C@]2(C)N1C[C@]2(C)F
barrier: 62.0 ± 2.2 kcal/mol
reaction energy: 1.2 ± 0.8 kcal/mol

reactant: C=C1N([C@@H](C)C=S)C[C@]1(C)F
product: C=C1CN(C(C)C=S)C1=C.F
barrier: 62.2 ± 0.8 kcal/mol
reaction energy: 17.1 ± 0.8 kcal/mol